[R]CF with cyclopentadiene (addition): computed barriers against R (gas phase, no zero-point energy; relative to separate molecules; closed-shell steps only; lowest routes found)

R = fluoro: C1=CCC=C1.FCF → FC(F)C1C=CCC1

| R | barrier (kcal/mol) | reaction energy (kcal/mol) |
|---|---|---|
| carboxymethyl | 56.3 ± 0.8 | -21.9 ± 0.8 |
| mercapto | 52.6 ± 0.6 | -22.6 ± 0.6 |
| carboxy | 48.8 ± 0.7 | -22.4 ± 0.7 |
| fluoro | 57.1 ± 0.6 | -24.8 ± 0.6 |
| methoxycarbonyl | 49.5 ± 0.8 | -22.7 ± 0.8 |
| H | 57.5 ± 0.5 | -21.8 ± 0.5 |
| methoxy | 56.4 ± 2.1 | -24.2 ± 0.6 |
| methylthio | 52.4 ± 0.6 | -22.5 ± 0.6 |
| cyanomethyl | 56.0 ± 0.7 | -23.1 ± 0.7 |
| hydroxymethyl | 56.1 ± 0.6 | -22.5 ± 0.6 |